Computed reactions, easiest found (gas phase, electronic energies; closed-shell steps only; ±0.6 kcal/mol)

CN1C(=S)CCC1Cl

| product | barrier (kcal/mol) | reaction energy (kcal/mol) | kind |
|---|---|---|---|
| CN1C(S)=CCC1Cl | 65.5 | 21.2 | [1,3] hydrogen shift |
| CN1CC(Cl)CC1=S | 71.5 | 3.6 |  |
| C[NH+]1C([S-])=CCC1Cl | 86.3 | 38.2 | hydrogen shift |
| C/N=C(\Cl)CCC=S | 89.4 | 29.0 |  |